[1,2] shift of a group, calculated barrier and reaction energy (gas phase, no zero-point energy; closed-shell steps only)

barrier, reaction energy in kcal/mol
- C[C@H]1CC[C@]1(C=O)N(C)N → C[C@H]1CC[C@H]([O-])/C1=[N+](\C)N: 31.5 ± 0.7, +17.6 ± 0.7
- CN1C=CN(S)C1 → CN1C=CN=[SH]C1: 47.1 ± 0.5, +20.2 ± 0.5
- COP(=O)([O-])OCc1ccc([N+](=O)[O-])cc1 → COP(=O)([O-])OCc1ccc(ON=O)cc1: 69.0 ± 1.1, +6.5 ± 1.1
- F[C@H]1[C@@H]2CN1ON=CS2 → [O-][N+]12CC(SC=N1)C2F: 19.3 ± 2.1, -5.6 ± 0.7
- OCCC1=C[CH+]C=CC1CO → OCCC1=CC(CO)C=C[CH+]1: 18.2 ± 0.5, +3.9 ± 0.4
- CON(C#N)SCCN → CO[S+](CCN)N=C=[N-]: 30.8 ± 2.1, -23.5 ± 0.6